Computed reactions, easiest found (gas phase, electronic energies; relative to separate molecules; machine-learned potential)

{
  "reactant": "CS(=O)(=O)CC(=O)F.O=[O+][O-]",
  "reactions_kj_mol": [
    {
      "product": "CS(=O)(=O)C(OOO)C(=O)F",
      "barrier": 145,
      "reaction_energy": -155,
      "error": 9,
      "type": "addition"
    }
  ]
}

{
  "reactant": "Cc1ccc(CC(=O)F)cc1.O=[O+][O-]",
  "reactions_kj_mol": [
    {
      "product": "C[C@]12C=CC(CC(=O)F)=C[C@H]1OOO2",
      "barrier": 46,
      "reaction_energy": -105,
      "error": 4,
      "type": "cycloaddition"
    },
    {
      "product": "Cc1ccc(CC(=O)F)c(OOO)c1",
      "barrier": 136,
      "reaction_energy": -189,
      "error": 9,
      "type": "addition"
    },
    {
      "product": "Cc1ccc(CC(=O)F)cc1OOO",
      "barrier": 138,
      "reaction_energy": -190,
      "error": 9,
      "type": "addition"
    }
  ]
}